Computed reactant, transition state and product (gas phase, no zero-point energy; machine-learned potential, ±2 kJ/mol)

C=C/C(C=N)=C1/CO1 → C=CC1=CNCC1=O ([1,5] shift of a group)

Reactant (Å):
C 0.47 2.50 0.12
C 0.07 1.55 -0.73
C -0.09 0.13 -0.42
C -0.54 -0.79 -1.47
N -0.70 -2.04 -1.29
C 0.17 -0.38 0.79
C 0.28 -1.41 1.76
O 0.59 0.03 1.99
H 0.55 3.53 -0.22
H 0.73 2.29 1.14
H -0.18 1.82 -1.75
H -0.74 -0.31 -2.43
H -1.02 -2.48 -2.14
H 1.15 -2.05 1.78
H -0.61 -1.76 2.28

Transition state (Å), 50 kJ/mol above it:
C 0.48 2.65 0.06
C 0.08 1.66 -0.74
C -0.04 0.27 -0.34
C -0.48 -0.78 -1.24
N -0.57 -2.01 -0.84
C 0.22 -0.26 0.88
C 0.11 -1.61 1.29
O 0.61 0.01 2.08
H 0.55 3.67 -0.31
H 0.74 2.47 1.09
H -0.18 1.88 -1.77
H -0.72 -0.50 -2.27
H -0.89 -2.64 -1.57
H 0.99 -2.24 1.30
H -0.78 -1.94 1.80

Product (Å), at -211 kJ/mol:
C 0.50 2.69 0.11
C 0.10 1.72 -0.72
C -0.03 0.32 -0.35
C -0.44 -0.69 -1.18
N -0.48 -1.91 -0.58
C 0.24 -0.29 0.95
C -0.06 -1.79 0.80
O 0.62 0.22 1.98
H 0.57 3.71 -0.25
H 0.76 2.48 1.14
H -0.15 1.96 -1.74
H -0.72 -0.60 -2.22
H -0.75 -2.75 -1.03
H 0.84 -2.37 1.01
H -0.85 -2.08 1.49

Changing bonds at start, saddle and product (Å; atoms numbered as listed): C7–O8 1.50, 1.87, 2.43; N5–C7 3.26, 2.28, 1.45